Computed reactant, transition state and product (gas phase, no zero-point energy; ±1.3 kcal/mol)

CO/C(C)=C(/Br)OC → COC(C)(C)C(=O)Br ([1,3] shift of a group)

Start (Å)
C -1.81 -1.05 -0.37
O -0.59 -0.97 -1.11
C 0.26 0.08 -0.91
C 1.16 0.25 -2.09
C 0.31 0.83 0.20
Br 1.57 2.26 0.33
O -0.49 0.70 1.28
C 0.16 0.11 2.40
H -2.42 -1.77 -0.91
H -1.65 -1.39 0.65
H -2.31 -0.08 -0.35
H 1.39 1.29 -2.27
H 0.67 -0.17 -2.97
H 2.10 -0.29 -1.93
H -0.56 0.12 3.22
H 1.04 0.69 2.68
H 0.45 -0.91 2.17

Saddle point (Å), 46.7 kcal/mol above the start
C -1.93 -0.91 -0.46
O -0.73 -0.76 -1.24
C 0.14 0.24 -1.03
C 1.18 0.31 -2.09
C 0.08 1.04 0.13
Br 1.47 2.44 0.21
O -0.67 0.94 1.09
C 0.50 -0.41 2.81
H -2.48 -1.69 -0.97
H -1.70 -1.20 0.56
H -2.49 0.02 -0.46
H 1.44 1.34 -2.31
H 0.80 -0.17 -2.98
H 2.08 -0.20 -1.77
H -0.20 -0.35 3.62
H 1.31 0.30 2.75
H 0.48 -1.25 2.14

Product (Å), -32.8 kcal/mol from the start
C -1.89 -0.96 0.38
O -1.06 -0.46 -0.65
C 0.14 0.15 -0.23
C 0.92 0.42 -1.52
C -0.21 1.50 0.41
Br 1.37 2.48 1.12
O -1.28 1.99 0.51
C 0.95 -0.72 0.73
H -2.82 -1.25 -0.10
H -1.45 -1.84 0.86
H -2.11 -0.20 1.13
H 0.31 1.01 -2.20
H 1.13 -0.54 -1.98
H 1.85 0.94 -1.31
H 0.48 -0.80 1.71
H 1.95 -0.32 0.85
H 1.01 -1.72 0.29

Changing bonds at start, saddle and product (Å; atoms numbered as listed): O7-C8 1.43, 2.48, 3.52; C3-C8 3.32, 3.91, 1.53